Calculated reaction energies (gas phase, electronic energies; relative to separate molecules; products apart, ions in contact; closed-shell steps only)

reactant: O=C(O)C/C=C/[CH:1]([OH:2])[SH:3]
product: O=C(O)C/C=C/[CH:1]=[O:2].[SH2:3]
bonds: broken C1-S3, O2-H4; formed S3-H4
reaction energy: 8.3 ± 0.6 kcal/mol


reactant: C(=C\[CH:1]([OH:2])[OH:3])/c1ccncc1
product: C(=C\[CH:1]=[O:2])/c1ccncc1.[OH2:3]
bonds: broken C1-O3, O2-H4; formed O3-H4
reaction energy: 6.7 ± 0.8 kcal/mol

reactant: O[CH:2](/[CH:1]=C/c1ccncc1)[OH:3]
product: C(c1ccncc1)=[CH2:1].O[CH:2]=[O:3]
bonds: broken C1-C2, O3-H4; formed C1-H4
reaction energy: 1.6 ± 0.8 kcal/mol


reactant: NC/[CH:1]=C/[CH:2](O)[C:3](=O)[OH:4]
product: NC[CH2:1]/C=[CH:2]/O.O=[C:3]=[O:4]
bonds: broken C2-C3, O4-H5; formed C1-H5
reaction energy: -6.3 ± 0.6 kcal/mol

reactant: NC/C=C/[CH:1]([OH:2])[C:3](=O)[OH:4]
product: NC/C=C/[CH:1]=[O:2].[O+]#[C-:3].[OH2:4]
bonds: broken C1-C3, O2-H5, C3-O4; formed O4-H5
reaction energy: 24.5 ± 0.6 kcal/mol

reactant: NC/[CH:1]=[CH:2]/C(O)C(=O)[OH:3]
product: NC[C@@H:1]1[CH2:2][C@H](O)C(=O)[O:3]1
bonds: broken O3-H4; formed C1-O3, C2-H4
reaction energy: -10.1 ± 0.6 kcal/mol

reactant: O=C(O)[CH:1](O)/C=C/[CH2:2][NH2:3]
product: O=C(O)/[C:1](O)=C/C=[CH2:2].[NH3:3]
bonds: broken C1-H4, C2-N3; formed N3-H4
reaction energy: 2.4 ± 0.6 kcal/mol

reactant: NC/C=C/[CH:1](O)[C:2](=O)[OH:3]
product: NC/C=C/[CH2:1]O.O=[C:2]=[O:3]
bonds: broken C1-C2, O3-H4; formed C1-H4
reaction energy: -2.8 ± 0.6 kcal/mol


reactant: NSCC[O:1]N.P[C:2]1=C[S:3]1
product: NSCC[O+:1](N)/[C:2](P)=C\[S-:3]
bonds: broken C2-S3; formed O1-C2
reaction energy: -8.7 ± 0.7 kcal/mol

reactant: NOCCS[NH2:1].P[C:2]1=C[S:3]1
product: NOCC[S+]=[NH:1].P/[CH:2]=C\[S-:3]
bonds: broken N1-H4, C2-S3; formed H4-C2
reaction energy: -3.6 ± 2.1 kcal/mol


reactant: C=C(C)/[C:1]([SiH3:2])=[N:3]/[OH:4]
product: C=C(C)[C:1]#[N:3].[SiH3:2][OH:4]
bonds: broken C1-Si2, N3-O4; formed Si2-O4
reaction energy: -49.9 ± 0.5 kcal/mol

reactant: CC(/C([SiH3])=[N:2]/O)=[CH2:1]
product: CC1=C([SiH3])[N:2](O)[CH2:1]1
bonds: formed C1-N2
reaction energy: 22.9 ± 0.5 kcal/mol

reactant: C=C(C)/[C:1]([SiH3])=N/[OH:2]
product: C=C(C)[CH:1]([SiH3])N=[O:2]
bonds: broken O2-H3; formed C1-H3
reaction energy: 19.1 ± 0.5 kcal/mol


reactant: CC(=O)C/[CH:1]=[CH:2]/[CH:3]([OH:4])[B:5](O)O
product: CC(=O)C[CH2:1][CH:2]([CH:3]=[O:4])[B:5](O)O
bonds: broken C3-B5, O4-H6; formed C1-H6, C2-B5
reaction energy: -12.8 ± 0.8 kcal/mol

reactant: C[C:3]([CH2:2]/C=[CH:1]/C(O)B(O)O)=[O:4]
product: C[C@@H:3]1[CH:2]=C[C@H:1]([C@@H](O)B(O)O)[O:4]1
bonds: broken C2-H5; formed C1-O4, C3-H5
reaction energy: 0.2 ± 0.8 kcal/mol

reactant: CC(=O)[CH2:2]/C=[CH:1]/C(O)B(O)O
product: CC(=O)/[CH:2]=C\[CH2:1]C(O)B(O)O
bonds: broken C2-H3; formed C1-H3
reaction energy: -1.5 ± 0.8 kcal/mol

reactant: CC(=O)C/C=[CH:1]/[CH:2](B(O)O)[OH:3]
product: CC(=O)CC=[C:1]=[CH:2]B(O)O.[OH2:3]
bonds: broken C1-H4, C2-O3; formed O3-H4
reaction energy: 13.3 ± 0.8 kcal/mol

reactant: CC(=O)C/C=[CH:1]/[CH:2](B(O)O)[OH:3]
product: CC(=O)CC=[CH2:1].OB(O)[CH:2]=[O:3]
bonds: broken C1-C2, O3-H4; formed C1-H4
reaction energy: 19.7 ± 0.8 kcal/mol

reactant: C[C:3](=O)[CH2:2]/[CH:1]=C/C(O)B(O)O
product: C[CH:3]=O.OB(O)C(O)C=[C:1]=[CH2:2]
bonds: broken C1-H4, C2-C3; formed C3-H4
reaction energy: 40.0 ± 0.8 kcal/mol


reactant: O[CH2:2]/C=[CH:1]\C[C:3]#[CH:4]
product: O/[CH:2]=C/[CH:1]1C[C:3]1=[CH2:4]
bonds: broken C2-H5; formed C1-C3, C4-H5
reaction energy: -1.9 ± 0.3 kcal/mol

reactant: C#C[CH2:3]/C=C\[CH2:1][OH:2]
product: C#C/[CH:3]=C\C=[CH2:1].[OH2:2]
bonds: broken C1-O2, C3-H4; formed O2-H4
reaction energy: 2.4 ± 0.3 kcal/mol

reactant: C(=C/C[C:2]#[CH:3])/C[OH:1]
product: C1=CC[CH:2]=[CH:3][O:1]C1
bonds: broken O1-H4; formed O1-C3, C2-H4
reaction energy: -24.9 ± 0.3 kcal/mol


reactant: O=C[C@H:1]1[N:2]2[O:3][C@:4]12O
product: O=C/[CH:1]=[N:2]\[C:4](O)=[O:3]
bonds: broken C1-C4, N2-O3
reaction energy: -86.6 ± 0.5 kcal/mol


reactant: SC[C:1]12[CH2:2][N:3]1[CH2:4]2
product: SC[C:1]([N:3]=[CH2:2])=[CH2:4]
bonds: broken C1-C2, N3-C4
reaction energy: -24.8 ± 0.4 kcal/mol

reactant: S[CH2:1][C:2]12C[N:3]1C2
product: S[CH:1]=[C:2]1C[NH:3]C1
bonds: broken C1-H4, C2-N3; formed N3-H4
reaction energy: -12.4 ± 0.4 kcal/mol

reactant: C1N2[C:2]1(C[SH:1])[CH2:3]2
product: C1N([CH3:3])[C:2]12C[S:1]2
bonds: broken S1-H4, C2-C3; formed S1-C2, C3-H4
reaction energy: -4.2 ± 0.4 kcal/mol

reactant: C1N2[C:3]1([CH2:2][SH:1])[CH2:4]2
product: C1N([CH2:4][SH:1])[C:3]1=[CH2:2]
bonds: broken S1-C2, C3-C4; formed S1-C4
reaction energy: -0.5 ± 0.4 kcal/mol

reactant: C1N2C[C:3]12[CH2:2][SH:1]
product: C1N2C[CH:3]12.[S:1]=[CH2:2]
bonds: broken S1-H4, C2-C3; formed C3-H4
reaction energy: 30.0 ± 0.4 kcal/mol

reactant: S[CH2:1]C12C[N:3]1[CH2:2]2
product: S[C@H:1]1[C@@]2(C[NH:3]2)[CH2:2]1
bonds: broken C1-H4, C2-N3; formed C1-C2, N3-H4
reaction energy: 3.5 ± 0.4 kcal/mol


reactant: COC/C=C\[CH:1]([OH:2])[F:3]
product: COC/C=C\[CH:1]=[O:2].[FH:3]
bonds: broken C1-F3, O2-H4; formed F3-H4
reaction energy: 6.8 ± 0.6 kcal/mol

reactant: OC(F)/[CH:1]=C\[CH2:2][O:3][CH3:4]
product: OC(F)[CH2:1]C=[CH2:2].[O:3]=[CH2:4]
bonds: broken C2-O3, C4-H5; formed C1-H5
reaction energy: 4.5 ± 0.6 kcal/mol

reactant: COC/[CH:1]=[CH:2]\C(F)[OH:3]
product: COC[CH2:1][C@@H:2]1[C@@H](F)[O:3]1
bonds: broken O3-H4; formed C1-H4, C2-O3
reaction energy: 10.3 ± 0.6 kcal/mol


reactant: CC(=O)C([CH:3](O)[N:2]=[CH2:1])=[S:4]
product: CC(=O)/C(=[CH:3]/O)[SH:4].[CH:1]#[N:2]
bonds: broken C1-H5, N2-C3; formed S4-H5
reaction energy: -1.5 ± 0.6 kcal/mol

reactant: CC(=O)C([CH:3](O)[N:2]=[CH2:1])=[S:4]
product: CC(=O)/C(=[CH:3]\O)[SH:4].[CH:1]#[N:2]
bonds: broken C1-H5, N2-C3; formed S4-H5
reaction energy: -2.6 ± 0.6 kcal/mol

reactant: OC(C(=S)C([CH3:3])=[O:4])[N:2]=[CH2:1]
product: OC1C(=S)C(=[CH2:3])[O:4][CH2:1][NH:2]1
bonds: broken C3-H5; formed C1-O4, N2-H5
reaction energy: 0.9 ± 0.6 kcal/mol

reactant: C[C:4](C(=S)[CH:2](N=[CH2:1])[OH:3])=[O:5]
product: C[C:4]1([OH:3])C(=S)[CH:2]=N[CH2:1][O:5]1
bonds: broken C2-O3; formed C1-O5, O3-C4
reaction energy: -8.2 ± 0.6 kcal/mol


reactant: C#C[SiH:1]1O[C:2](C)=C(Cl)[O:3]1
product: C#C/[Si-:1]=[O+]/[CH:2](C)C(Cl)=[O:3]
bonds: broken Si1-O3, Si1-H4; formed C2-H4
reaction energy: 39.4 ± 0.6 kcal/mol